Computed reactant, transition state and product (gas phase, no zero-point energy; ±0.5 kcal/mol)

C=C(CCl)C(F)(C#CBr)CC → C=C.C=C(CCl)C(F)=C=CBr (loss of ethylene)

Reactant (Å):
C 1.95 -0.47 -1.08
C 0.72 0.04 -1.17
C 0.34 0.87 -2.35
Cl 0.17 2.62 -1.96
C -0.33 -0.21 -0.10
F -1.59 -0.11 -0.71
C -0.22 -1.57 0.44
C -0.14 -2.68 0.92
Br -0.03 -4.32 1.61
C -0.27 0.83 1.01
C -1.34 0.64 2.07
H 2.23 -1.12 -0.26
H 2.70 -0.25 -1.83
H 1.10 0.81 -3.12
H -0.62 0.57 -2.76
H -0.36 1.81 0.54
H 0.73 0.77 1.45
H -2.34 0.69 1.63
H -1.27 1.42 2.83
H -1.24 -0.33 2.57

Transition state (Å), 56.6 kcal/mol above it:
C 2.01 -0.32 -0.87
C 0.80 0.08 -1.24
C 0.62 1.02 -2.40
Cl 0.12 2.66 -1.86
C -0.44 -0.39 -0.54
F -1.56 -0.10 -1.28
C -0.47 -1.65 0.05
C -0.68 -2.08 1.23
Br -0.78 -3.71 2.09
C -0.63 0.90 0.97
C -1.00 0.36 2.22
H 2.15 -1.03 -0.07
H 2.89 0.05 -1.38
H 1.55 1.14 -2.93
H -0.16 0.68 -3.07
H -1.39 1.43 0.41
H 0.36 1.32 0.90
H -2.04 0.35 2.51
H -0.28 0.37 3.03
H -0.87 -1.09 1.95

Product (Å), at +18.8 kcal/mol:
C 2.00 -1.01 -1.35
C 0.83 -0.45 -1.68
C 0.75 0.65 -2.69
Cl 0.22 2.18 -1.91
C -0.43 -0.90 -1.08
F -1.50 -0.75 -1.89
C -0.58 -1.39 0.13
C -0.65 -1.84 1.34
Br -0.39 -3.68 1.74
C -0.81 1.66 1.68
C -1.16 1.53 2.96
H 2.04 -1.84 -0.65
H 2.92 -0.65 -1.76
H 1.72 0.84 -3.13
H 0.02 0.44 -3.46
H -1.54 1.71 0.89
H 0.23 1.72 1.38
H -2.20 1.48 3.25
H -0.42 1.49 3.74
H -0.85 -1.23 2.21

Changing bonds at start, saddle and product (Å; atoms numbered as listed): C5–C10 1.53, 1.99, 3.78; C11–H20 1.09, 1.47, 2.88; C8–H20 3.07, 1.24, 1.08


CN=C=CC(C)S → CN[C][C@@H]1S[C@@H]1C

Reactant (Å):
C 1.34 0.05 2.44
N 1.59 -0.51 1.11
C 0.69 -0.85 0.37
C -0.18 -1.20 -0.55
C -0.74 -0.21 -1.55
C -1.63 0.83 -0.90
S 0.56 0.57 -2.57
H 0.27 0.17 2.65
H 1.84 1.01 2.51
H 1.78 -0.61 3.18
H -0.52 -2.23 -0.57
H -1.32 -0.78 -2.28
H -1.05 1.43 -0.19
H -2.44 0.35 -0.35
H -2.06 1.50 -1.64
H 1.29 1.02 -1.54

Transition state (Å), 32.0 kcal/mol above it:
C 1.59 0.52 1.86
N 1.28 -0.27 0.68
C 0.33 -1.11 0.56
C -0.37 -1.44 -0.52
C -0.87 -0.28 -1.38
C -1.77 0.70 -0.66
S 0.67 0.45 -2.00
H 0.78 0.46 2.58
H 1.72 1.55 1.54
H 2.51 0.16 2.31
H -0.55 -2.46 -0.82
H -1.40 -0.73 -2.22
H -1.25 1.15 0.18
H -2.67 0.21 -0.28
H -2.06 1.50 -1.34
H 1.50 0.12 -0.37

Product (Å), at +14.0 kcal/mol:
C 1.53 0.32 2.16
N 1.10 -0.09 0.83
C 0.15 -0.93 0.61
C -0.12 -1.17 -0.82
C -1.07 -0.32 -1.56
C -1.73 0.86 -0.89
S 0.63 -0.12 -2.18
H 0.90 -0.18 2.88
H 1.42 1.40 2.26
H 2.57 0.06 2.31
H -0.13 -2.22 -1.09
H -1.70 -0.85 -2.26
H -1.04 1.38 -0.24
H -2.57 0.51 -0.29
H -2.11 1.55 -1.64
H 1.59 0.34 0.03

Bond lengths, start to saddle to product (Å; atoms in order): S7–H16 1.34, 1.86, 2.45; N2–H16 3.08, 1.14, 1.03; C4–S7 2.79, 2.61, 1.87


CC1=C[C@H](C)[C@H]2O[C@@H]12 → C/C=C/C(C)=C\C=O

Reactant (Å):
C 1.41 -2.02 0.98
C 0.62 -0.82 0.58
C -0.62 -0.77 0.08
C -1.09 0.64 -0.21
C -1.32 0.88 -1.70
C 0.06 1.48 0.32
O 0.32 1.33 1.71
C 1.12 0.58 0.77
H 0.86 -2.93 0.75
H 1.62 -2.00 2.05
H 2.36 -2.05 0.46
H -1.25 -1.63 -0.08
H -2.00 0.87 0.35
H -1.64 1.91 -1.88
H -2.10 0.22 -2.08
H -0.41 0.69 -2.26
H 0.25 2.47 -0.09
H 2.17 0.82 0.77

Transition state (Å), 41.3 kcal/mol above it:
C 1.49 -2.14 0.88
C 0.77 -0.88 0.52
C -0.39 -0.78 -0.22
C -0.99 0.55 -0.15
C -1.80 1.02 -1.33
C 0.37 1.48 0.23
O 0.17 2.31 1.23
C 1.23 0.41 0.77
H 1.08 -2.99 0.34
H 1.38 -2.34 1.95
H 2.55 -2.07 0.67
H -0.76 -1.57 -0.87
H -1.52 0.67 0.79
H -2.12 2.05 -1.19
H -2.69 0.41 -1.46
H -1.22 0.97 -2.25
H 0.70 1.89 -0.74
H 2.10 0.67 1.37

Product (Å), at -7.8 kcal/mol:
C 1.58 -1.79 0.65
C 0.99 -0.45 0.36
C -0.20 -0.47 -0.50
C -1.34 0.19 -0.24
C -2.57 0.13 -1.09
C 1.11 2.04 0.54
O 1.51 3.02 1.14
C 1.52 0.67 0.88
H 1.86 -2.29 -0.28
H 0.85 -2.43 1.15
H 2.46 -1.71 1.28
H -0.16 -1.13 -1.37
H -1.39 0.79 0.66
H -2.85 1.13 -1.42
H -3.41 -0.27 -0.52
H -2.41 -0.50 -1.96
H 0.43 2.15 -0.32
H 2.36 0.61 1.57

Bond lengths, start to saddle to product (Å; atoms in order): C4–C6 1.52, 1.69, 3.17; O7–C8 1.45, 2.22, 2.36